Easiest reactions found, calculated (gas phase, no zero-point energy; reactants and products apart; closed-shell steps only; from a machine-learned potential)

reaction, barrier, reaction energy (kJ/mol)
CCOC(C)C(=O)CCl -> C/C=C(/O)CCl.CC=O | 242 ± 3 | 59 ± 3
CCOC(C)C(=O)CCl -> CCOC(C)/C(O)=C\Cl | 278 ± 3 | 29 ± 3
CCOC(C)C(=O)CCl -> C=CC(=O)CCl.CCO | 295 ± 3 | 75 ± 3
CCOC(C)C(=O)CCl -> CCO/C(C)=C(/O)CCl | 312 ± 3 | 31 ± 3
CCOC(C)C(=O)CCl -> C[C@H]1OCC[C@@]1(O)CCl | 330 ± 3 | -26 ± 3
CCOC(C)C(=O)CCl -> CC.CC(=O)C(=O)CCl | 355 ± 3 | 15 ± 3
CCOC(C)C(=O)CCl -> CCOC(C)=C=O.CCl | 382 ± 3 | 149 ± 3
C/N=C\CC=S -> C=N[C@H]1C[C@H]1S | 134 ± 2 | 27 ± 2
C/N=C\CC=S -> C=NC1CCS1 | 181 ± 9 | -11 ± 2
C/N=C\CC=S -> SC1CC=NC1 | 223 ± 2 | -93 ± 2
C/N=C\CC=S -> C/N=C\C=C/S | 226 ± 2 | -15 ± 2
C/N=C\CC=S -> CN1CC=CS1 | 260 ± 2 | -19 ± 2
NC1OCCC(=O)O1 -> N=COCCC(=O)O | 108 ± 2 | -3 ± 2
NC1OCCC(=O)O1 -> NC(=O)OCCC=O | 248 ± 2 | -29 ± 2
NC1OCCC(=O)O1 -> N=COC(=O)CCO | 251 ± 2 | 45 ± 2
NC1OCCC(=O)O1 -> NC1OCC=C(O)O1 | 299 ± 2 | 75 ± 2
NC1OCCC(=O)O1 -> NC(O)OCC=C=O | 303 ± 2 | 122 ± 2
CC(F)=C=C=NC(C)N -> C/C(F)=C\C#N.C=CN | 101 ± 3 | -72 ± 3
CC1(SN=O)NO1 -> CC(=S)NON=O | 109 ± 2 | -50 ± 2
CC1(SN=O)NO1 -> CC(=O)NSN=O | 155 ± 9 | -251 ± 2
C=C1CC(=C)N=C(C)C1 -> C=C1C=C(C)N=C(C)C1 | 242 ± 3 | -23 ± 3
C=C1CC(=C)N=C(C)C1 -> C=C1CC2=NC(C)(C1)C2 | 280 ± 3 | 208 ± 3
C=C1CC(=C)N=C(C)C1 -> CC1=N[C@]23CC[C@]2(C1)C3 | 332 ± 9 | 112 ± 3
C[C@H]1[C@@H]2OC[C@@]1(C)O2 -> C/C=C(\C)COC=O | 194 ± 2 | -101 ± 2
C[C@H]1[C@@H]2OC[C@@]1(C)O2 -> C[C@H]1[C]OC[C@@]1(C)O | 280 ± 1 | 103 ± 1
CC(=N)Cl.CC(=S)P(F)F -> CC(=N)SC(C)(Cl)P(F)F | 125 ± 3 | -64 ± 3
CC(=N)Cl.CC(=S)P(F)F -> C=C(Cl)NSC(C)P(F)F | 126 ± 3 | -14 ± 3
CC(=N)Cl.CC(=S)P(F)F -> CC(=N)C(C)=S.FP(F)Cl | 250 ± 9 | -87 ± 3
ClC12CC=C(CC1)OC2 -> C=C[C@]12CC[C@@]1(Cl)CO2 | 138 ± 9 | -75 ± 3
ClC12CC=C(CC1)OC2 -> Cl[C@]12CC[C@@]3(C[C@@H]13)OC2 | 246 ± 9 | 0 ± 3
ClC12CC=C(CC1)OC2 -> Cl[C@@]12CO[C@H]3[C@@H](C1)[C@H]3C2 | 264 ± 3 | -202 ± 3
NCC[C@]1(C#CF)C[C@H](O)S1 -> NCCC(S)(C#CF)CC=O | 202 ± 3 | 12 ± 3
NCC[C@]1(C#CF)C[C@H](O)S1 -> O[C@H]1C[C@@](S)(C#CF)CCN1 | 234 ± 3 | -43 ± 3
NCC[C@]1(C#CF)C[C@H](O)S1 -> C=CO.NCCC(=S)C#CF | 239 ± 3 | 111 ± 3
NCC[C@]1(C#CF)C[C@H](O)S1 -> NCCC(=C=CF)CC(O)=S | 247 ± 4 | -106 ± 3
NCC[C@]1(C#CF)C[C@H](O)S1 -> CC(C#CF)(CCN)SC=O | 373 ± 3 | -20 ± 3
C1COCOCN1 -> C=NCCOCO | 209 ± 2 | 32 ± 2
C1COCOCN1 -> C=COCOCN | 314 ± 2 | 52 ± 2
C1COCOCN1 -> CC1NCOCO1 | 333 ± 2 | -41 ± 2
C1COCOCN1 -> C=CNCOCO | 334 ± 2 | 22 ± 2
C1COCOCN1 -> C=O.CCNC=O | 397 ± 2 | -10 ± 2
CCS[C@H]1/C(=C/Cl)N[C@H]1C -> CC[S+]1C=C([CH-]Cl)NC1C | 207 ± 9 | 105 ± 3